[R]C(Cl)CCC[O-]: computed barriers against R (gas phase, no zero-point energy; products in contact; lowest routes found; ±3 kJ/mol)

R = phenoxy: [O-]CCCC(Cl)Oc1ccccc1 → C1CO1.C=COc1ccccc1.[Cl-]

| R | barrier (kJ/mol) | reaction energy (kJ/mol) |
|---|---|---|
| acetyl | 193 | +13 |
| ethyl | 175 | +2 |
| phenoxy | 193 | +36 |
| trimethylsilyl | 179 | +21 |
| hydroxy | 149 | +8 |
| chloromethyl | 189 | +20 |